Lowest calculated barriers found (gas phase, electronic energies; reactants and products apart; closed-shell steps only; from a machine-learned potential, ±3 kJ/mol)

reaction, barrier, reaction energy (kJ/mol)
Cc1ccc(C(O)/C=C\C=O)cc1 >> Cc1ccc(/C(O)=C\C=C/O)cc1  139  -4
CC(C)=C=CC/C=C(/C)F >> C=C=CCC=C=C(C)C.F  305  121
C=COSO.NC1CCC1 >> C=COSOC(N)CCC  164  -114
C=COSO.NC1CCC1 >> CC(OSO)C1(N)CCC1  357  -124